[1,3] hydrogen shift, calculated barrier (gas phase, no zero-point energy; closed-shell steps only)

(barrier; kcal/mol)
- CS(=O)(=O)C/[O+]=C(\O)CC(=O)O → CS(=O)(O)=C/[O+]=C(\O)CC(=O)O: 56 ± 1
- C=C(C)CC(C)/C=C/O → C=C(C)CC(C)CC=O: 62 ± 1
- NNC=C=O → N/N=C/C=O: 54 ± 1
- CO/C(C)=N/N([SiH3])C=O → C=C([N-]N([SiH3])C=O)[OH+]C: 85 ± 1
- CS(=O)(=O)C/[O+]=C(\O)CC(=O)O → C=S(=O)(O)C/[O+]=C(\O)CC(=O)O: 69 ± 1
- CCP(CC)C/C=N/C → CCP(/C=C\NC)CC: 65 ± 1
- O=NC1OC=NSO1 → O/N=C1\OC=NSO1: 74 ± 2
- [BH3-][N+]#Cc1ccncc1 → B/N=C\c1ccncc1: 21 ± 1
- C=COCC(Cl)C=O → C=COC/C(Cl)=C\O: 69 ± 1
- OC1=CCCCC1 → O=C1CCCCC1: 60 ± 1
- CS(=O)(=O)C1CN1CF → CS(=O)(O)=C1CN1CF: 64 ± 1
- CS(=O)N1CC1C(F)(F)F → [CH2-][S+](O)N1CC1C(F)(F)F: 55 ± 1
- [BH3-]O/C(=[O+]\C)C1CS1 → BO[C@H](OC)[C@H]1CS1: 13 ± 1
- CC(C)S/C=C/N → CC(C)SCC=N: 63 ± 1
- CC(C)COCC(=O)F → CC(C)CO/C=C(/O)F: 80 ± 1